Computed reactions, easiest found (gas phase, no zero-point energy; products apart; closed-shell steps only; from a machine-learned potential)

O=CN(CO)CCCl
1. C=O.O=CNCCCl; barrier 58.7 ± 0.6 kcal/mol, ΔE 18.6 ± 0.6 kcal/mol
2. C=CN(C=O)CO.Cl; barrier 60.9 ± 0.6 kcal/mol, ΔE 16.5 ± 0.6 kcal/mol
3. C=O.O/C=N\CCCl; barrier 62.1 ± 0.6 kcal/mol, ΔE 34.0 ± 0.6 kcal/mol
4. C=NCCCl.O=CO; barrier 66.0 ± 0.6 kcal/mol, ΔE 19.3 ± 0.6 kcal/mol
5. OC/N=C/OCCCl; barrier 73.0 ± 0.6 kcal/mol, ΔE 19.8 ± 0.6 kcal/mol

NC(=O)CN(C=O)Cc1ccc(Cl)cc1
1. N=C(O)CN(C=O)Cc1ccc(Cl)cc1; barrier 50.4 ± 1.1 kcal/mol, ΔE 14.7 ± 1.1 kcal/mol

CCN(C=O)COC(F)(F)F
1. C=C.O/C=N/COC(F)(F)F; barrier 64.5 ± 0.8 kcal/mol, ΔE 34.1 ± 0.8 kcal/mol
2. C=C.O/C=N\COC(F)(F)F; barrier 72.3 ± 0.8 kcal/mol, ΔE 36.2 ± 0.8 kcal/mol
3. CCN1[C@@H](O)[C@@H]1OC(F)(F)F; barrier 82.9 ± 0.8 kcal/mol, ΔE 34.9 ± 0.8 kcal/mol
4. CCNCOC(F)(F)F.[C-]#[O+]; barrier 85.5 ± 0.8 kcal/mol, ΔE 16.2 ± 0.8 kcal/mol
5. C/C=N/COC(F)(F)F.C=O; barrier 86.3 ± 0.8 kcal/mol, ΔE 38.1 ± 0.8 kcal/mol
6. CC.O=C=NCOC(F)(F)F; barrier 92.4 ± 0.8 kcal/mol, ΔE 11.9 ± 0.8 kcal/mol
7. OC1CCN1COC(F)(F)F; barrier 96.7 ± 2.1 kcal/mol, ΔE 26.2 ± 0.8 kcal/mol
8. C=O.CCN(C=O)C(F)(F)F; barrier 97.8 ± 0.8 kcal/mol, ΔE 22.2 ± 0.8 kcal/mol
9. O=CCCNCOC(F)(F)F; barrier 130.5 ± 0.8 kcal/mol, ΔE 14.5 ± 0.8 kcal/mol

O=CC#CC1PCCS1
1. O=CC=C=CPCC=S; barrier 44.9 ± 0.6 kcal/mol, ΔE 9.7 ± 0.6 kcal/mol
2. OC=C=C1C2SCCP12; barrier 46.6 ± 0.6 kcal/mol, ΔE 11.0 ± 0.6 kcal/mol
3. O=CC#C/C=P\CCS; barrier 57.2 ± 0.7 kcal/mol, ΔE 12.4 ± 0.6 kcal/mol
4. O=CC#C/C=P/CCS; barrier 57.8 ± 0.7 kcal/mol, ΔE 15.8 ± 0.6 kcal/mol
5. O=C=C=C=CPCCS; barrier 59.9 ± 0.6 kcal/mol, ΔE 17.5 ± 0.6 kcal/mol
6. O=C=C=C=CSCCP; barrier 61.4 ± 2.1 kcal/mol, ΔE 23.8 ± 0.6 kcal/mol
7. O=CC=C=CSCC=P; barrier 61.6 ± 0.6 kcal/mol, ΔE 17.6 ± 0.6 kcal/mol
8. C1=C=CSCCPOC=1; barrier 66.3 ± 2.1 kcal/mol, ΔE 12.7 ± 0.7 kcal/mol

COC1CC=CC/C1=N/S
1. COC1CC=CC/C1=[NH+]/[S-]; barrier 47.0 ± 0.7 kcal/mol, ΔE 4.1 ± 0.7 kcal/mol
2. C=O.SNC1=CCC=CC1; barrier 57.5 ± 0.7 kcal/mol, ΔE 15.1 ± 0.7 kcal/mol
3. CO[C@@H]1CC[C@H]2C[C@]21N=S; barrier 62.0 ± 0.8 kcal/mol, ΔE 25.3 ± 2.1 kcal/mol
4. C/C=C\C/C(=C/OC)N=S; barrier 81.5 ± 0.7 kcal/mol, ΔE 30.4 ± 2.1 kcal/mol
5. CO[C@@H]1C=C[C@H]2C[C@]21NS; barrier 87.3 ± 2.1 kcal/mol, ΔE 18.8 ± 0.7 kcal/mol

C=C1CCC1(Cl)SCl
1. ClSCC1=C(Cl)CC1; barrier 38.1 ± 0.6 kcal/mol, ΔE 0.5 ± 0.6 kcal/mol
2. C=C(Cl)CCC(=S)Cl; barrier 62.6 ± 2.1 kcal/mol, ΔE -11.8 ± 0.6 kcal/mol